Calculated reactions, lowest barriers found (electronic energies, gas phase; reactants and products apart; closed-shell steps only; machine-learned potential)

Reactant: COC(O)(CCC(C)=O)C1CC1
Product: CO[C@@]1(C2CC2)CC[C@](C)(O)O1
Barrier: 39.0 ± 0.5 kcal/mol
Reaction energy: -3.2 ± 0.5 kcal/mol

Reactant: COC(O)(CCC(C)=O)C1CC1
Product: CC(=O)CCC(=O)C1CC1.CO
Barrier: 43.0 ± 0.5 kcal/mol
Reaction energy: 8.1 ± 0.5 kcal/mol

Reactant: COC(O)(CCC(C)=O)C1CC1
Product: C=C(C)C(O)(CCC(C)=O)OC
Barrier: 73.2 ± 2.1 kcal/mol
Reaction energy: -4.3 ± 0.5 kcal/mol

Reactant: CC/C(C)=C(\C)CC#CN
Product: CC[C@]1(C)[C@H](C#CN)[C@@H]1C
Barrier: 67.8 ± 0.7 kcal/mol
Reaction energy: 3.0 ± 0.7 kcal/mol

Reactant: C/N=N\C(=O)C#N
Product: C=N/N=C(\O)C#N
Barrier: 31.0 ± 0.5 kcal/mol
Reaction energy: -17.8 ± 0.5 kcal/mol

Reactant: C#CC1(C=S)CS1
Product: C#C/C(C=S)=C\S
Barrier: 39.8 ± 2.1 kcal/mol
Reaction energy: -8.2 ± 0.5 kcal/mol

Reactant: C#CC1(C=S)CS1
Product: C#CC(C=S)C=S
Barrier: 45.4 ± 0.5 kcal/mol
Reaction energy: 6.0 ± 0.5 kcal/mol

Reactant: C#CC1(C=S)CS1
Product: C1=CSC2CSC=12
Barrier: 46.5 ± 0.5 kcal/mol
Reaction energy: 18.4 ± 0.6 kcal/mol

Reactant: COC(O)COc1ccccc1
Product: CO[C@@H](O)C[C@@H]1C=CC=CC1=O
Barrier: 68.2 ± 2.1 kcal/mol
Reaction energy: 7.4 ± 0.5 kcal/mol

Reactant: B1C=C=CN=C1.NSC1=NCC1
Product: N[S+](/[BH-]=C1\C=CN=C1)C1=NCC1
Barrier: 34.8 ± 0.9 kcal/mol
Reaction energy: -45.2 ± 0.9 kcal/mol